Lowest calculated barriers found (electronic energies, gas phase; relative to separate molecules; ±0.03 eV)

product, reaction energy, barrier (eV)

Start: BOC.O=CC1CCC1
COBOCC1CCC1	-2.25	0.55  (addition)